Calculated start, saddle point and product (electronic energies, gas phase; from a machine-learned potential, ±0.4 kcal/mol)

C=C(C)/C(O)=C(\CC)CO → C=C(C)C(=O)C(=C)CC.O (loss of water)

Reactant (Å):
C 0.58 2.62 1.37
C 0.18 1.79 0.40
C 0.29 2.15 -1.05
C -0.51 0.53 0.78
O -1.51 0.75 1.69
C -0.23 -0.71 0.32
C 0.93 -1.03 -0.58
C 0.51 -1.43 -2.00
C -1.10 -1.86 0.75
O -1.29 -1.93 2.18
H 1.05 3.56 1.13
H 0.44 2.37 2.41
H 0.85 1.42 -1.63
H -0.71 2.20 -1.50
H 0.77 3.12 -1.17
H -1.73 -0.11 2.09
H 1.63 -0.20 -0.61
H 1.48 -1.87 -0.14
H 1.37 -1.71 -2.60
H -0.17 -2.28 -1.98
H -0.01 -0.61 -2.49
H -2.11 -1.77 0.35
H -0.68 -2.80 0.39
H -0.41 -1.95 2.58

Transition state (Å), 29.6 kcal/mol above it:
C 0.50 2.64 1.30
C 0.06 1.82 0.35
C 0.13 2.15 -1.11
C -0.61 0.55 0.75
O -1.43 0.60 1.73
C -0.32 -0.69 0.16
C 0.97 -1.02 -0.55
C 0.79 -1.49 -1.99
C -1.22 -1.71 0.55
O -1.30 -1.74 2.37
H 0.98 3.58 1.05
H 0.39 2.38 2.35
H 0.66 1.38 -1.68
H -0.87 2.22 -1.53
H 0.64 3.10 -1.26
H -1.43 -0.64 2.25
H 1.63 -0.16 -0.51
H 1.49 -1.81 0.01
H 1.74 -1.73 -2.45
H 0.16 -2.38 -2.03
H 0.30 -0.72 -2.59
H -2.28 -1.49 0.54
H -0.98 -2.74 0.31
H -0.39 -1.87 2.67

Product (Å), at -3.3 kcal/mol:
C 0.86 2.64 1.27
C 0.17 1.90 0.40
C -0.16 2.34 -0.99
C -0.32 0.56 0.85
O -0.78 0.40 1.97
C -0.22 -0.58 -0.12
C 1.14 -0.84 -0.72
C 1.17 -1.93 -1.78
C -1.32 -1.30 -0.35
O -1.99 -2.11 2.76
H 1.24 3.62 1.00
H 1.05 2.28 2.27
H 0.22 1.65 -1.74
H -1.24 2.39 -1.13
H 0.26 3.33 -1.19
H -1.54 -1.28 2.54
H 1.54 0.09 -1.12
H 1.81 -1.11 0.10
H 2.18 -2.06 -2.16
H 0.83 -2.88 -1.38
H 0.52 -1.67 -2.62
H -2.24 -1.07 0.16
H -1.32 -2.13 -1.04
H -2.25 -2.00 3.68

Bond lengths, start to saddle to product (Å; atoms in order): O5–H16 0.97, 1.35, 1.93; C9–O10 1.44, 1.83, 3.29; O10–H16 1.88, 1.11, 0.97